Loss of formaldehyde, calculated (gas phase, no zero-point energy; products apart; closed-shell steps only)

reaction energy, barrier in kcal/mol
- O=C(O)OC(=S)OCO → C=O.O=C(O)OC(=O)S: 7.9 ± 0.6, 17.1 ± 0.6
- C/C(=C\[C@H](C)C=O)[C@@H](C)CO → C/C=C(\C)CC(C)C=O.C=O: 21.2 ± 0.4, 47.4 ± 0.4
- CO[C@H](C)C1=CN[C@@H]1C → C/C=C1/CNC1C.C=O: 10.7 ± 0.6, 47.4 ± 0.7
- CN(CO)/C(C=O)=N/N → C=O.CN/C(C=O)=N/N: 16.6 ± 0.6, 49.3 ± 0.7
- C=C(COC)C1=CNC1 → C=C(C)C1=CNC1.C=O: 7.8 ± 0.6, 51.0 ± 0.6
- CC/C=N/C(Cl)(OC)OC → C=O.CCC/N=C(\Cl)OC: 12.1 ± 0.7, 51.7 ± 0.7
- C/C=N/C(=C/CCCl)OC → C=O.CCN=C=CCCCl: 24.2 ± 0.7, 56.5 ± 0.7
- COOC1OC=NN1CO → C=O.COOC1N=NCO1: 28.0 ± 0.7, 63.8 ± 0.7
- CCC(=C=C(C)[SiH2]C)COC → C=O.CCC(C)=C=C(C)[SiH2]C: 8.9 ± 0.8, 77.9 ± 2.1
- CC(C)(CS)C(Br)CO → C=O.CC(C)(CS)CBr: 21.0 ± 0.6, 96.4 ± 0.6
- CC(Br)(CO)C(=C=O)CCO → C=O.CC(Br)C(=C=O)CCO: 20.1 ± 0.8, 98.7 ± 0.8
- CCOC(=O)/C(Br)=C/O → C=O.CC(=O)/C(Br)=C/O: 29.7 ± 0.6, 102.1 ± 0.6